Lowest calculated barriers found (gas phase, no zero-point energy; reactants and products apart; machine-learned potential, ±0.8 kcal/mol)

From C[SiH2]/C=N/P.N#CC1ONS1
- C[SiH2]/C=N/[PH2]1SC1C#N.N=O: Ea = 22.8 kcal/mol, ΔE = +1.5 kcal/mol
- C[SiH2]C(N=C=C1ONS1)NP: Ea = 29.8 kcal/mol, ΔE = +4.2 kcal/mol
- C[SiH2]/C=N/PC(=N)C1ONS1: Ea = 46.4 kcal/mol, ΔE = -18.9 kcal/mol